Isomers by computed energy, eV (gas phase, no zero-point energy; best shapes found; ±0.02 eV)

isomer,energy
F[Si](S)(Cl)C1=C[SiH2]1,0.00
F[SiH2]C1=C[Si]1(S)Cl,0.15
FC1=C[SiH2][Si]1(S)Cl,1.42
F[C@@H]1[SiH2][C@H]1[Si](=S)Cl,1.98
F[C@@]12[SiH2][C@@H]1[Si@@]2(S)Cl,2.79